Isomers by computed energy, eV (gas phase, no zero-point energy; best shapes found; from a machine-learned potential, ±0.03 eV)

| isomer | energy |
|---|---|
| C=C[C@@H](C)[C@H](C)C(=O)NC | 0.00 |
| C/N=C1\OCC[C@@H](C)[C@@H]1C | 0.23 |
| C=C[C@@H](C)[C@H](C)/C(O)=N/C | 0.67 |
| C/N=C/[C@@H](C)[C@H](C)CC=O | 0.70 |
| CN=C=C(C)C(C)CCO | 1.49 |